Loss of acetic acid, calculated (gas phase, electronic energies; products apart; closed-shell steps only)

barrier, reaction energy in kJ/mol
C=CCC(O)(OC)OC(C)=O | C=CCC(=O)OC.CC(=O)O | 42 ± 2 | -13 ± 2
COC(C)(O)OC(C)=O | CC(=O)O.COC(C)=O | 49 ± 2 | -14 ± 2
COC(O)(COC(F)(F)F)OC(C)=O | CC(=O)O.COC(=O)COC(F)(F)F | 66 ± 4 | -11 ± 4
COC(O)(CO)OC(C)=O | CC(=O)O.COC(=O)CO | 84 ± 2 | -10 ± 2
COC(O)(CO)OC(C)=O | CC(=O)O.CO/C(O)=C/O | 151 ± 2 | 108 ± 2
COC(C)(O)OC(F)(F)F | CC(=O)O.COC(F)(F)F | 281 ± 3 | -30 ± 3
COC(C)(O)OC | CC(=O)O.COC | 300 ± 1 | -7 ± 1
O=C(O)CC1C[NH+]1[B-](F)(F)F | CC(=O)O.F[B-](F)(F)[N+]1=CC1 | 441 ± 3 | 188 ± 3